Computed reactions, easiest found (electronic energies, gas phase; reactants and products apart; closed-shell steps only; machine-learned potential)

CC(F)(Cl)ON.CCCC=O
- CCC[C@H](O)NO[C@@](C)(F)Cl: activation energy 1.67 ± 0.03 eV; ΔE = -0.53 ± 0.03 eV
- CC(O)(F)Cl.CCCC(N)=O: activation energy 2.93 ± 0.10 eV; ΔE = -2.70 ± 0.03 eV
- CC(F)(Cl)ONC=O.CCC: activation energy 3.68 ± 0.03 eV; ΔE = -0.28 ± 0.03 eV

C=NCc1ccccc1.c1ccncc1
- C1=CCC(C/N=C/c2ccccc2)N=C1: activation energy 1.87 ± 0.05 eV; ΔE = -0.05 ± 0.05 eV
- C=NC[C@@]12C=C[C@@H](C=C1)[C@H]1C=CC=N[C@H]12: activation energy 2.14 ± 0.05 eV; ΔE = 1.33 ± 0.05 eV

CS(=O)(=O)C/N=C/CN
- C=S(=O)(O)C/N=C/CN: activation energy 2.89 ± 0.03 eV; ΔE = 2.08 ± 0.03 eV
- C=[N+](CCN)S(=C)(=O)[O-]: activation energy 3.11 ± 0.03 eV; ΔE = 1.49 ± 0.03 eV
- CS1(=O)(O)CN=C1CN: activation energy 3.30 ± 0.03 eV; ΔE = 2.63 ± 0.03 eV
- CS(=O)([O-])=C/[NH+]=C/CN: activation energy 3.32 ± 0.03 eV; ΔE = 1.02 ± 0.03 eV
- C=S(C)(=O)O.N#CCN: activation energy 3.85 ± 0.03 eV; ΔE = 1.99 ± 0.03 eV
- C[SH]1(=O)C=NC(CN)O1: activation energy 4.06 ± 0.03 eV; ΔE = 2.48 ± 0.03 eV

CC(=O)OC/N=C/F
- C=NC(F)OC(C)=O: activation energy 1.47 ± 0.02 eV; ΔE = 0.05 ± 0.02 eV
- C=O.CC(=O)/N=C\F: activation energy 2.56 ± 0.03 eV; ΔE = 1.12 ± 0.02 eV
- C=C1OCNC(F)O1: activation energy 2.80 ± 0.02 eV; ΔE = 0.77 ± 0.02 eV
- C=C(O)OC/N=C/F: activation energy 3.26 ± 0.02 eV; ΔE = 1.13 ± 0.02 eV
- C=C=O.OC/N=C/F: activation energy 3.29 ± 0.02 eV; ΔE = 1.70 ± 0.02 eV
- C[C@]1(O)OC=N[C@H]1F: activation energy 3.50 ± 0.02 eV; ΔE = -0.11 ± 0.02 eV
- C=NC(C)F.O=C=O: activation energy 3.79 ± 0.02 eV; ΔE = -0.49 ± 0.02 eV

C=NC.S
- CNCS: activation energy 1.04 ± 0.01 eV; ΔE = -0.75 ± 0.01 eV
- C=N.CS: activation energy 3.15 ± 0.01 eV; ΔE = -0.01 ± 0.01 eV
- CN(C)S: activation energy 3.27 ± 0.01 eV; ΔE = -0.19 ± 0.01 eV
- C/N=C\S.[H][H]: activation energy 3.42 ± 0.01 eV; ΔE = 0.42 ± 0.01 eV

COC/C=N/CC1CO1
- COC/C=N/C=C\CO: activation energy 2.67 ± 0.03 eV; ΔE = -0.57 ± 0.03 eV
- C=C/N=C/C1CO1.CO: activation energy 3.84 ± 0.03 eV; ΔE = 0.53 ± 0.03 eV